Easiest reactions found, calculated (gas phase, no zero-point energy; products apart; closed-shell steps only; from a machine-learned potential)

Start: N#CCC1CCCO1
* N#C/C=C/CCCO, ΔE 0.46 ± 0.02 eV, barrier 2.62 ± 0.02 eV
* C1=COCC1.C=C=N, ΔE 2.17 ± 0.02 eV, barrier 2.95 ± 0.02 eV
* C=CCC(O)CC#N, ΔE 0.40 ± 0.02 eV, barrier 3.68 ± 0.02 eV
* N#CC/C=C/CCO, ΔE 0.54 ± 0.02 eV, barrier 3.79 ± 0.02 eV
* CCCC(=O)CC#N, ΔE -0.18 ± 0.02 eV, barrier 3.86 ± 0.09 eV
* N#CC/C=C\CCO, ΔE 0.59 ± 0.02 eV, barrier 3.90 ± 0.02 eV
* N=C=CC1CCCO1, ΔE 1.21 ± 0.02 eV, barrier 4.04 ± 0.02 eV
* N=C1C[C@@H]2OCC[C@H]12, ΔE 0.91 ± 0.02 eV, barrier 4.48 ± 0.03 eV

Start: CC#CC1CCCO1
* CC=C=CCCC=O, ΔE -0.08 ± 0.01 eV, barrier 2.40 ± 0.02 eV
* C=C=C=CCCCO, ΔE 0.83 ± 0.01 eV, barrier 2.87 ± 0.01 eV
* CC1=C2OCCCC12, ΔE 1.13 ± 0.01 eV, barrier 3.59 ± 0.09 eV
* C=CCC(O)C#CC, ΔE 0.39 ± 0.01 eV, barrier 3.65 ± 0.01 eV

Start: CC(C)(C)C1CCCO1
* C=CCC(O)C(C)(C)C, ΔE 0.39 ± 0.02 eV, barrier 3.75 ± 0.02 eV
* CC(C)(C)CCCC=O, ΔE 0.00 ± 0.02 eV, barrier 3.78 ± 0.09 eV
* CCCC(=O)C(C)(C)C, ΔE -0.28 ± 0.02 eV, barrier 3.81 ± 0.09 eV
* CC(C)(C)/C=C\CCO, ΔE 0.59 ± 0.02 eV, barrier 3.91 ± 0.02 eV
* CC1(C)CCCCC1O, ΔE -0.48 ± 0.02 eV, barrier 4.58 ± 0.09 eV
* C1=COCC1.CC(C)C, ΔE 1.04 ± 0.02 eV, barrier 4.81 ± 0.02 eV

Start: CC(=O)CC1CCCO1
* C/C(O)=C/C1CCCO1, ΔE 0.31 ± 0.02 eV, barrier 2.99 ± 0.02 eV  ([1,3] hydrogen shift)
* CC(=O)C/C=C/CCO, ΔE 0.46 ± 0.02 eV, barrier 3.59 ± 0.02 eV
* C=CCC(O)CC(C)=O, ΔE 0.32 ± 0.02 eV, barrier 3.68 ± 0.02 eV
* CC(=O)C/C=C\CCO, ΔE 0.50 ± 0.02 eV, barrier 3.70 ± 0.02 eV
* C=C=O.CC1CCCO1, ΔE 1.21 ± 0.02 eV, barrier 3.90 ± 0.02 eV  (loss of ketene)
* CC(=O)C1CCCCO1, ΔE -0.09 ± 0.02 eV, barrier 4.35 ± 0.02 eV

Start: OCCC1CCCO1
* OC/C=C/CCCO, ΔE 0.61 ± 0.01 eV, barrier 2.99 ± 0.01 eV
* C=CC1CCCO1.O, ΔE 0.65 ± 0.01 eV, barrier 3.17 ± 0.01 eV  (loss of water)
* OCC/C=C/CCO, ΔE 0.60 ± 0.01 eV, barrier 3.65 ± 0.01 eV
* C=CCC(O)CCO, ΔE 0.47 ± 0.01 eV, barrier 3.81 ± 0.01 eV
* CCCC(=O)CCO, ΔE -0.32 ± 0.01 eV, barrier 3.89 ± 0.09 eV
* O=CCCCCCO, ΔE 0.12 ± 0.01 eV, barrier 3.91 ± 0.09 eV
* C=O.CC1CCCO1, ΔE 0.89 ± 0.01 eV, barrier 4.17 ± 0.01 eV  (loss of formaldehyde)

Start: COC(=O)C1CCCO1
* CO/C(O)=C/CCC=O, ΔE 0.97 ± 0.02 eV, barrier 3.27 ± 0.02 eV
* CO/C(O)=C1/CCCO1, ΔE 1.22 ± 0.02 eV, barrier 3.37 ± 0.02 eV  ([1,3] hydrogen shift)
* CO[C@@H]1O[C@H]1CCC=O, ΔE 1.64 ± 0.02 eV, barrier 3.55 ± 0.02 eV
* C=CCC(O)C(=O)OC, ΔE 0.37 ± 0.02 eV, barrier 3.67 ± 0.02 eV
* COC(=O)/C=C\CCO, ΔE 0.33 ± 0.02 eV, barrier 3.74 ± 0.02 eV
* CC(=O)OC1CCCO1, ΔE -0.45 ± 0.02 eV, barrier 3.76 ± 0.02 eV
* CO[C@]1(O)[C@@H]2CC[C@H]1O2, ΔE 1.49 ± 0.02 eV, barrier 5.24 ± 0.02 eV

Start: N#CC1CCCO1
* N=C=CCCC=O, ΔE 0.94 ± 0.02 eV, barrier 3.25 ± 0.02 eV
* [C]1N[C@@H]2CC[C@H]1O2, ΔE 1.66 ± 0.02 eV, barrier 3.60 ± 0.02 eV
* O=CCCC1C=N1, ΔE 1.68 ± 0.02 eV, barrier 3.62 ± 0.09 eV
* C=CCC(O)C#N, ΔE 0.36 ± 0.02 eV, barrier 3.62 ± 0.02 eV
* N#C/C=C/CCO, ΔE 0.25 ± 0.02 eV, barrier 3.74 ± 0.02 eV
* N#C/C=C\CCO, ΔE 0.22 ± 0.02 eV, barrier 3.74 ± 0.02 eV
* CCCC(=O)C#N, ΔE -0.09 ± 0.02 eV, barrier 3.89 ± 0.09 eV
* C=CCOC=C=N, ΔE 2.17 ± 0.02 eV, barrier 4.00 ± 0.02 eV

Start: N#Cc1ccc(C2CCCO2)cc1
* N#Cc1ccc(CCCC=O)cc1, ΔE -0.08 ± 0.04 eV, barrier 3.23 ± 0.10 eV

Start: C=CCC1CCCO1
* C1=COCC1.C=CC, ΔE 0.97 ± 0.01 eV, barrier 2.54 ± 0.01 eV  (loss of propene)
* C1COC(C2CC2)C1, ΔE 0.25 ± 0.01 eV, barrier 3.29 ± 0.09 eV
* C=CC/C=C/CCO, ΔE 0.49 ± 0.01 eV, barrier 3.59 ± 0.01 eV
* C=CCC(O)CC=C, ΔE 0.38 ± 0.01 eV, barrier 3.69 ± 0.01 eV
* C=CC/C=C\CCO, ΔE 0.43 ± 0.01 eV, barrier 3.74 ± 0.01 eV
* C=CCCCCC=O, ΔE -0.02 ± 0.01 eV, barrier 3.89 ± 0.09 eV
* C[C@@H]1C[C@@H]2CC[C@H]1O2, ΔE -0.70 ± 0.01 eV, barrier 3.95 ± 0.02 eV

Start: C=C(C)C1CCCO1
* CC(C)=CCCC=O, ΔE -0.11 ± 0.01 eV, barrier 2.29 ± 0.01 eV
* C=CCC(O)C(=C)C, ΔE 0.37 ± 0.01 eV, barrier 3.66 ± 0.01 eV
* C=C(C)C(=O)CCC, ΔE -0.40 ± 0.01 eV, barrier 3.79 ± 0.09 eV
* CC1(C)[C@@H]2CO[C@H]1C2, ΔE 0.62 ± 0.01 eV, barrier 4.31 ± 0.02 eV

Start: NCC1CCCO1
* N/C=C\CCCO, ΔE 0.30 ± 0.02 eV, barrier 2.97 ± 0.02 eV
* N/C=C/CCCO, ΔE 0.34 ± 0.02 eV, barrier 3.00 ± 0.02 eV
* [NH3+]C[C-]1CCCO1, ΔE 3.16 ± 0.02 eV, barrier 3.26 ± 0.02 eV  ([1,3] hydrogen shift)
* C=C1CCCO1.N, ΔE 0.43 ± 0.02 eV, barrier 3.29 ± 0.02 eV  (loss of ammonia)
* NC/C=C/CCO, ΔE 0.51 ± 0.02 eV, barrier 3.59 ± 0.02 eV
* C=CCC(O)CN, ΔE 0.31 ± 0.02 eV, barrier 3.67 ± 0.02 eV
* CCCC(=O)CN, ΔE -0.31 ± 0.02 eV, barrier 3.95 ± 0.09 eV
* N=CC1CCCO1.[H][H], ΔE 1.31 ± 0.02 eV, barrier 4.62 ± 0.02 eV  (loss of hydrogen)

Start: C[Si](C)(C)C1CCCO1
* C=C.C=CO[Si](C)(C)C, ΔE 0.18 ± 0.03 eV, barrier 2.36 ± 0.03 eV  (loss of ethylene)
* C[Si](C)(C)CCCC=O, ΔE -0.21 ± 0.03 eV, barrier 3.56 ± 0.09 eV
* C=CCC(O)[Si](C)(C)C, ΔE 0.37 ± 0.03 eV, barrier 3.63 ± 0.03 eV
* [CH2-][Si](C)(C)[O+]1CCCC1, ΔE 1.83 ± 0.03 eV, barrier 4.05 ± 0.03 eV
* C.C=[Si](C)C1CCCO1, ΔE 2.28 ± 0.03 eV, barrier 4.11 ± 0.03 eV  (loss of methane)